Easiest reactions found, calculated (gas phase, no zero-point energy; products apart, ions in contact; from a machine-learned potential)

reaction, barrier, reaction energy (kcal/mol)
CC(=O)NC(Cl)CCP(C)C>>CC(=O)/[NH+]=C/CCP(C)C.[Cl-],32.2 ± 0.8,18.2 ± 0.8
CC(=O)NC(Cl)CCP(C)C>>C/C(O)=N\C(Cl)CCP(C)C,46.0 ± 0.8,12.0 ± 0.8
CC(=O)NC(Cl)CCP(C)C>>CC(=N)O.CP(C)C/C=C\Cl,67.2 ± 0.8,30.9 ± 0.8
CC(=O)NC(Cl)CCP(C)C>>C=C=O.CP(C)CCC(N)Cl,78.5 ± 0.8,37.9 ± 0.8
CC(=O)NC(Cl)CCP(C)C>>CC(=O)N/C=C/CP(C)C.Cl,86.2 ± 0.8,16.3 ± 0.8
CC(=O)NC(Cl)CCP(C)C>>C.CP(C)CCC(Cl)N=C=O,87.3 ± 0.8,17.4 ± 0.8
CC(=O)NC(Cl)CCP(C)C>>C[C@@H]1N[C@@H](Cl)C[C@@H](P(C)C)O1,109.8 ± 2.1,20.2 ± 0.8